Calculated relative energies of isomers, kJ/mol (gas phase, no zero-point energy; best shapes found; machine-learned potential, ±3 kJ/mol)

CCCC(=N)C(C)O < CCC/C(N)=C(\C)O < C=C(O)C(N)CCC < CCC[C@]1(N)C[C@H]1O < CCC[C@]1([NH3+])[CH-][C@H]1O
0, 7, 20, 76, 325

CC1SC(Br)=C1/N=[N+](/C)[O-] < C/N=[N+](/[O-])C1=C(Br)SC1C < CC1SC(Br)=C1N1ON1C < C/C=C(/C(=S)Br)N1ON1C
0, 78, 214, 222

CC(=N)C(=C=CCl)OCF < C=C(N)C(=C=CCl)OCF < C/C(N)=C(/C#CCl)OCF
0, 18, 22

C=CC(CC)CNCC ≈ CC[C@H]1C[C@@]1(CC)CN < CCNCC1(CC)CC1
0, 0, 21

CC(=O)[P+](=N)[O-] < CC(=O)P1NO1 < C=C(O)P1NO1
0, 223, 237

CCn1c(Cl)c[nH]c1=S < CCn1c(Cl)cnc1S < CC[N+]1=C(Cl)CN=C1[S-] < CC[N+]1=C(Cl)C=NC1[S-]
0, 35, 127, 198